Loss of ethanol, calculated barrier (gas phase, electronic energies; closed-shell steps only; ±0.6 kcal/mol)

(barrier; kcal/mol)
CCONCNC>>CCO.CNC=N  61
CCOC(C)(N)Cl>>C=C(N)Cl.CCO  69
CCOC(C)(N)Cl>>CC(=N)Cl.CCO  60
C/C=C(\N)CCOCC>>C=C/C(N)=C/C.CCO  71
CCO[C@@](O)([SiH3])[C@H](F)CC>>CCC(F)C(=O)[SiH3].CCO  43
CCO[C@@](O)([SiH3])[C@H](F)CC>>CCC(F)C(O)=[SiH2].CCO  61